Reactions found by calculation (electronic energies, gas phase; relative to separate molecules; products apart, ions in contact; closed-shell steps only; from a machine-learned potential)

ClC[CH2:1][Cl:2].[SiH4:3]>>ClC[CH3:1].[Cl:2][SiH3:3]
broken C1–Cl2, Si3–H4; formed C1–H4, Cl2–Si3
Ea = 302 ± 1 kJ/mol; energy change -156 ± 1 kJ/mol

ClC[CH2:1]Cl.[SiH4:2]>>ClC[CH:1](Cl)[SiH3:2].[H:3][H:4]
broken C1–H3, Si2–H4; formed C1–Si2, H3–H4
Ea = 326 ± 2 kJ/mol; energy change 32 ± 1 kJ/mol

ClC[CH2:1][Cl:2].[SiH4:3]>>ClC[CH2:1][SiH3:3].[ClH:2]
broken C1–Cl2, Si3–H4; formed C1–Si3, Cl2–H4
Ea = 358 ± 8 kJ/mol; energy change -53 ± 1 kJ/mol

Cl[CH2:1][CH2:2]Cl.[SiH4:3]>>Cl[CH2:1][SiH3:3].Cl[CH3:2]
broken C1–C2, Si3–H4; formed C1–Si3, C2–H4
Ea = 407 ± 8 kJ/mol; energy change -18 ± 1 kJ/mol

C1=C[CH:4]=[CH:3]C1.CP(C)[CH2:1][Cl:2]>>CP(C)[CH2:1][C@@H:3]1CC=C[C@@H:4]1[Cl:2]
broken C1–Cl2; formed C1–C3, Cl2–C4
Ea = 199 ± 4 kJ/mol; energy change -88 ± 3 kJ/mol

C1=[CH:2]C[CH:3]=C1.CP(C)[CH2:1]Cl>>CP(C)[C@H:1](Cl)[C@@H:2]1C=C[CH2:3]C1
broken C1–H4; formed C1–C2, H4–C3
Ea = 206 ± 9 kJ/mol; energy change -85 ± 3 kJ/mol

C1=[CH:2]C[CH:3]=C1.CP(CCl)[CH3:1]>>CP(CCl)[CH2:1][CH:2]1C=C[CH2:3]C1
broken C1–H4; formed C1–C2, H4–C3
Ea = 241 ± 3 kJ/mol; energy change -74 ± 3 kJ/mol

C1=C[CH:3]=[CH:2]C1.CP(C)[CH2:1]Cl>>CP(C)[CH:1](Cl)[CH:2]1CC=C[CH2:3]1
broken C1–H4; formed C1–C2, H4–C3
Ea = 341 ± 4 kJ/mol; energy change -86 ± 3 kJ/mol

ClC[C:1]#[N:2].[N+](=[NH:3])=[N-:4]>>ClC[C:1](=[NH:2])[N:4]=[N+]=[N-:3]
broken N3–H5; formed C1–N4, N2–H5
Ea = 93 ± 2 kJ/mol; energy change -59 ± 2 kJ/mol

ClC[C:1]#[N:2].[N+](=[NH:3])=[N-:4]>>ClC[c:1]1[n:2][n:4]n[nH:3]1
formed C1–N3, N2–N4
Ea = 100 ± 2 kJ/mol; energy change -111 ± 2 kJ/mol

ClC[C:1]#[N:2].[N+](=[NH:3])=[N-:4]>>ClC[c:1]1[n:2][nH:3]n[n:4]1
formed C1–N4, N2–N3
Ea = 133 ± 2 kJ/mol; energy change -117 ± 2 kJ/mol

ClC[C:1]#[N:2].[N-]=[N+:4]=[NH:3]>>ClC[C:1]1=[N:2][NH:3]1.N#[N:4]
broken N3–N4; formed C1–N3, N2–N3
Ea = 177 ± 2 kJ/mol; energy change -40 ± 2 kJ/mol

ClC[C:1]#[N:2].[N+](=[NH:3])=[N-:4]>>ClC/[CH:1]=[N:2]/[N:4]=[N+]=[N-:3]
broken N3–H5; formed C1–H5, N2–N4
Ea = 195 ± 2 kJ/mol; energy change 55 ± 2 kJ/mol

C[S:1](=O)(CCl)=[O:2].C[SH:3]>>C[S:1](=O)(CCl)([OH:2])[S:3]C
broken S3–H4; formed S1–S3, O2–H4
Ea = 191 ± 2 kJ/mol; energy change 186 ± 2 kJ/mol

C[S:2](=O)([CH2:1]Cl)=[O:3].C[SH:4]>>C[S:2](=O)[OH:3].C[S:4][CH2:1]Cl
broken C1–S2, S4–H5; formed C1–S4, O3–H5
Ea = 303 ± 3 kJ/mol; energy change 10 ± 2 kJ/mol

C[S:1](=O)(CCl)=[O:2].S[CH3:3]>>C[S:1](=O)(CCl)([OH:2])[CH2:3]S
broken C3–H4; formed S1–C3, O2–H4
Ea = 322 ± 3 kJ/mol; energy change 235 ± 2 kJ/mol

C[SH:3].O=[S:1](=O)(CCl)[CH3:2]>>C[S:3][S:1](=O)(=O)CCl.[CH4:2]
broken S1–C2, S3–H4; formed S1–S3, C2–H4
Ea = 335 ± 9 kJ/mol; energy change -5 ± 2 kJ/mol

C1CC([CH2:1][Cl:2])C1.C[OH:3]>>C[O:3][CH2:1]C1CCC1.[ClH:2]
broken C1–Cl2, O3–H4; formed C1–O3, Cl2–H4
Ea = 214 ± 2 kJ/mol; energy change 12 ± 2 kJ/mol

CC1(C)[C@H:2]([Cl:3])[C@@H:1](C)[C@@:4]1(N)O>>CC(C)(/[CH:2]=[CH:1]/C)[C:4](=[NH2+])O.[Cl-:3]
broken C1–C4, C2–Cl3
Ea = 209 ± 3 kJ/mol; energy change 157 ± 3 kJ/mol